Calculated reactions (electronic energies, gas phase; relative to separate molecules; products apart, ions in contact; from a machine-learned potential)

reactant: NC[C@H]1[O:1][C@@H:2]1[NH2:3]
product: NCC([OH:1])[CH:2]=[NH:3]
bonds: broken O1–C2, N3–H4; formed O1–H4
barrier: 30 ± 1 kcal/mol
reaction energy: -13 ± 1 kcal/mol

reactant: N[C@H]1[C@H:2](C[NH2:1])[O:3]1
product: N[C@@H]([C@@H:2]1C[NH:1]1)[OH:3]
bonds: broken N1–H4, C2–O3; formed N1–C2, O3–H4
barrier: 56 ± 1 kcal/mol
reaction energy: -2 ± 1 kcal/mol

reactant: N[C@@H:1]1[O:2][C@H:3]1[CH2:4]N
product: N[CH:1]=[O:2].N[CH:4]=[CH2:3]
bonds: broken C1–C3, O2–C3, C4–H5; formed C3–H5
barrier: 60 ± 1 kcal/mol
reaction energy: -13 ± 1 kcal/mol

reactant: NC[C@@H:1]1[O:2][C@H:3]1[NH2:4]
product: NC[CH:1]([CH:3]=[O:2])[NH2:4]
bonds: broken C1–O2, C3–N4; formed C1–N4
barrier: 60 ± 1 kcal/mol
reaction energy: -16 ± 1 kcal/mol

reactant: N[C@@H]1[O:1][C@H:2]1[CH2:3]N
product: NC([OH:1])/[CH:2]=[CH:3]\N
bonds: broken O1–C2, C3–H4; formed O1–H4
barrier: 62 ± 1 kcal/mol
reaction energy: -16 ± 1 kcal/mol

reactant: N[C@@H]1[O:1][C@H:2]1[CH2:3]N
product: NC([OH:1])/[CH:2]=[CH:3]/N
bonds: broken O1–C2, C3–H4; formed O1–H4
barrier: 63 ± 1 kcal/mol
reaction energy: -13 ± 1 kcal/mol

reactant: CCC(=C1[CH2:2][CH2:3]1)[OH:1]
product: CCC(C([CH3:2])=[CH2:3])=[O:1]
bonds: broken O1–H4, C2–C3; formed C2–H4
barrier: 39 ± 2 kcal/mol
reaction energy: -30 ± 1 kcal/mol

reactant: C[CH2:1][C:2](=C1CC1)[OH:3]
product: C1CC1=[C:2]=[O:3].C[CH3:1]
bonds: broken C1–C2, O3–H4; formed C1–H4
barrier: 92 ± 1 kcal/mol
reaction energy: 18 ± 1 kcal/mol

reactant: COCN[CH:1]1C(=O)[CH2:2]1
product: COC/[NH+]=[CH:1]/C([O-])=[CH2:2]
bonds: broken C1–C2
barrier: 7 ± 1 kcal/mol
reaction energy: -7 ± 1 kcal/mol

reactant: COCN[CH:1]1C(=[O:3])[CH2:2]1
product: COCN[CH:1]1C(=[CH2:2])[O:3]1
bonds: broken C1–C2; formed C1–O3
barrier: 15 ± 1 kcal/mol
reaction energy: 2 ± 1 kcal/mol

reactant: COCN[CH:1]1C[C:2]1=O
product: COCN[C:1]C[CH:2]=O
bonds: broken C1–C2, C1–H3; formed C2–H3
barrier: 54 ± 1 kcal/mol
reaction energy: 9 ± 1 kcal/mol

reactant: COC[NH:1]C1C(=O)[CH2:2]1
product: COC[NH2+:1]C1C([O-])=[CH:2]1
bonds: broken C2–H3; formed N1–H3
barrier: 55 ± 1 kcal/mol
reaction energy: 34 ± 1 kcal/mol

reactant: C[S:2][C:1]([O-])(CCl)[OH:3]
product: C[SH:2].O=[C:1](CCl)[O-:3]
bonds: broken C1–S2, O3–H4; formed S2–H4
barrier: 1 ± 1 kcal/mol
reaction energy: -20 ± 1 kcal/mol

reactant: CS[C:2]([O-])([CH2:1][Cl:3])[OH:4]
product: CS[C:2](=O)[CH2:1][OH:4].[Cl-:3]
bonds: broken C1–Cl3, C2–O4; formed C1–O4
barrier: 22 ± 1 kcal/mol
reaction energy: -19 ± 1 kcal/mol

reactant: CSC(O)([CH2:1]Cl)[O-:2]
product: CSC(O)([CH-:1]Cl)[OH:2]
bonds: broken C1–H3; formed O2–H3
barrier: 51 ± 1 kcal/mol
reaction energy: 34 ± 1 kcal/mol

reactant: OC(C#CN=[CH2:1])=[CH2:2]
product: OC1=C=C=N[CH2:1][CH2:2]1
bonds: formed C1–C2
barrier: 51 ± 1 kcal/mol
reaction energy: 13 ± 1 kcal/mol

reactant: C=NC#CC(=[CH2:1])[OH:2]
product: C=NC#CC([CH3:1])=[O:2]
bonds: broken O2–H3; formed C1–H3
barrier: 58 ± 1 kcal/mol
reaction energy: -10 ± 1 kcal/mol

reactant: C=NC#[C:1]C(=C)[OH:2]
product: C=[N+]=C=[CH:1]C(=C)[O-:2]
bonds: broken O2–H3; formed C1–H3
barrier: 67 ± 1 kcal/mol
reaction energy: 29 ± 2 kcal/mol

reactant: C=NC#C[C:1](=[CH2:2])[OH:3]
product: C=NC#C[C:1]#[CH:2].[OH2:3]
bonds: broken C1–O3, C2–H4; formed O3–H4
barrier: 82 ± 1 kcal/mol
reaction energy: 27 ± 1 kcal/mol

reactant: OC([C:2]#CN=[CH2:1])=[CH2:3]
product: OC1=[CH:3][C:2]1=C=N[CH3:1]
bonds: broken C3–H4; formed C1–H4, C2–C3
barrier: 87 ± 1 kcal/mol
reaction energy: 37 ± 1 kcal/mol

reactant: BrC1([NH2:1])CN1.FC1[CH:2]=CN=[CH:3]1
product: F[C@H]1[CH2:2]C=N[C@H:3]1[NH:1][C@@]1(Br)CN1
bonds: broken N1–H4; formed N1–C3, H4–C2
barrier: 25 ± 1 kcal/mol
reaction energy: -26 ± 1 kcal/mol

reactant: BrC1([NH2:1])CN1.FC1[CH:2]=CN=[CH:3]1
product: F[C@H]1[C@@H:2]([NH:1][C@@]2(Br)CN2)C=N[CH2:3]1
bonds: broken N1–H4; formed N1–C2, H4–C3
barrier: 40 ± 1 kcal/mol
reaction energy: -24 ± 1 kcal/mol

reactant: CP1C[O:5][CH2:6]1.[BH2-:1]1[CH:2]([OH:3])[SH+:4]1
product: CP(C[OH:5])[CH3:6].[BH:1]([CH:2]=[O:3])[SH:4]
bonds: broken B1–H7, C2–S4, O3–H8, O5–C6; formed H7–C6, H8–O5
barrier: 41 ± 1 kcal/mol
reaction energy: -39 ± 1 kcal/mol

reactant: CC1CCOS[N:1]=C1[OH:2]
product: CC1CCOS[NH:1]C1=[O:2]
bonds: broken O2–H3; formed N1–H3
barrier: 32 ± 1 kcal/mol
reaction energy: -13 ± 1 kcal/mol

reactant: CC1[CH2:1][CH2:2][O:3]SN=[C:4]1O
product: C[C@@H]1[C@@H:1]([CH3:2])[C:4]1(O)N=S=[O:3]
bonds: broken C1–H5, C2–O3; formed C1–C4, C2–H5
barrier: 79 ± 1 kcal/mol
reaction energy: 16 ± 1 kcal/mol